Isomers, calculated energies in kcal/mol (gas phase, electronic energies; best shapes found; ±0.6 kcal/mol)

isomer,energy
CC[C@H]1C(=O)C=N[C@@H]1C,0
C/C=C(\CC)C(=O)C=N,15
C/C=C(\CC)C(O)=C=N,39
CCC(CC)=C([O-])C#[NH+],57

---

isomer,energy
CC(C)(S)CC1(S)CCC1=O,0
CC(C)(S)CC(=S)C1(O)CC1,12
CC(C)(S)/C=C(/S)C1(O)CC1,21

---

isomer,energy
CC(=O)c1cccc(C(C)=O)c1,0
CC(=O)c1cccc(CC=O)c1,9
CC(=O)c1cccc(C2CO2)c1,30
CC(=O)C1=C/C(=C/C=O)CC=C1,34

---

isomer,energy
O=C(O)/C=C\NC(=O)CCCl,0
O=C(O)C/C=N/C(=O)CCCl,17
O=C(O)C/C=N/C(O)=C/CCl,30